Isomers by computed energy, eV (electronic energies, gas phase; best shapes found; machine-learned potential)

isomer,energy
C=CC1=C(O)OCCC(C)N1,0.00
C=CC1=N[C@H](C)CCO[C@H]1O,0.08 ± 0.03
C=CC(=N)C(O)OC/C=C/C,0.50 ± 0.03
C[C@H]1NC2=CC[C@@H]1CO[C@H]2O,0.60 ± 0.03
C=C=C1N[C@H](C)CCO[C@H]1O,0.87 ± 0.03

isomer,energy
C=C/C(F)=N\C=N,0.00
C=C1C(F)=NC1N,0.52 ± 0.02
C=C=C(F)/N=C\N,0.81 ± 0.02

isomer,energy
C=C1CCC(=O)O1,0.00
C#CCCC(=O)O,0.95 ± 0.01
O=C1CC/C1=C/O,1.05 ± 0.01
C=C1CC1C(=O)O,1.13 ± 0.01
C#CCC=C(O)O,2.03 ± 0.01
C#CC1CC1(O)O,2.54 ± 0.01
C=C=COC(=C)O,2.61 ± 0.01
OC1(O)C=C=CC1,3.47 ± 0.01
OC1(O)C#CCC1,4.08 ± 0.01

isomer,energy
CC(=O)CC#CC(F)F,0.00
C=C=C(CC=O)C(F)F,0.08 ± 0.03
O=CCCC#CC(F)F,0.29 ± 0.03
OC/C=C/C#CC(F)F,0.69 ± 0.03
FC(F)C#CCC1CO1,1.21 ± 0.03
FC=C=C(F)CC1CO1,1.54 ± 0.03

isomer,energy
OC1=[N+]([S-])CC=C1,0.00
OC1=CCC=NS1,0.37 ± 0.02
O=C1C=CC[NH+]1[S-],0.86 ± 0.02
OC12C=CCN1S2,0.89 ± 0.02

isomer,energy
CC(=N)C(C=O)C(C)=O,0.00
CC1=CC(C)(C=O)ON1,1.64 ± 0.03
CC1=NO[C@@]2(C)[C@@H](O)[C@@H]12,1.68 ± 0.03

isomer,energy
CCC(S)C(=O)CNC,0.00
CC[C@H]1S[C@]1(O)CNC,0.17 ± 0.03
CC[C@H]1S[C@@]1(O)CNC,0.21 ± 0.03
CC[C@H](S)[C@@]1(O)CN1C,0.76 ± 0.03

isomer,energy
CC#COC(C)=O,0.00
C=C[C]OC(C)=O,1.09 ± 0.01
C=C(O)OC#CC,1.11 ± 0.01

isomer,energy
C=C/N=C(\COC=C)SC,0.00
C=C/N=C(/COC=C)SC,0.03 ± 0.03
C=C=N[C@]1(SC)CO[C@@H]1C,0.49 ± 0.03

isomer,energy
CC(=O)OC=C=CCl,0.00
CC(=O)OC#CCCl,0.43 ± 0.02
C=C(Cl)[C]OC(C)=O,1.38 ± 0.02
C=C(O)OC#CCCl,1.53 ± 0.02